Retro-[4+2] cycloaddition, calculated barrier (gas phase, no zero-point energy; closed-shell steps only; from a machine-learned potential)

(barrier; kcal/mol)
- C=CC1CCOC(Cl)=C1CC → C=C.C=C/C=C(/CC)C(=O)Cl: 50.1 ± 0.8
- OC1=C=NC(=S)CO1 → C=C=S.N#CC(=O)O: 15.4 ± 2.1
- CC1=NCC2=CC1OC2(Cl)Cl → C=C1C=COC1(Cl)Cl.CC#N: 15.0 ± 0.8
- C=CC1=CN(C)COC1N → C=CC(=C/N)/C=N/C.C=O: 38.7 ± 0.7
- N#CC#CC1=COCCN1 → C=C.N#CC#CC(=N)C=O: 56.6 ± 0.7
- OC1=C(Cl)OCCO1 → C=C.O=C(O)C(=O)Cl: 40.2 ± 0.6
- C[C@]1(N)S[C@H]2C=C[C@@H]1C2 → C1=CCC=C1.CC(N)=S: 34.2 ± 0.6
- COC1OC(=S)C(F)=C=C1C → CO/C=C(/C)C#CF.O=C=S: 19.7 ± 0.8
- O=C1CC2=CC2O1 → C=C1C=C1.O=C=O: 18.4 ± 0.3
- S=C1ON=C2CC2O1 → O=C=S.O=NC1=CC1: 44.6 ± 0.6
- CCC1=C2[C@H](NC)[C@@H]2OCO1 → C=O.CCC(=O)C1=CC1NC: 36.0 ± 0.8
- COC1OC(=S)C(F)=C=C1C → CC#CC(F)=C=S.COC=O: 44.7 ± 0.8